Lowest calculated barriers found (gas phase, electronic energies; products apart; closed-shell steps only; from a machine-learned potential)

**CC1NC(N=O)=C1/N=C/S**
* C/C=C(\N=C\S)C(=N)N=O, activation energy 29 ± 1 kcal/mol   energy change -13 ± 2 kcal/mol  (ring opening)
* CC1NC(N=O)=C1NC=S, activation energy 31 ± 2 kcal/mol   energy change -10 ± 1 kcal/mol  ([1,3] hydrogen shift)
* CC1=C(/N=C/S)/C(=N/O)N1, activation energy 62 ± 1 kcal/mol   energy change -18 ± 1 kcal/mol  ([1,5] hydrogen shift)
**O=C1CNSC(=O)C1(F)Cl**
* O=C1SN2C[C@@]2(O)[C@]1(F)Cl, activation energy 62 ± 1 kcal/mol   energy change 15 ± 1 kcal/mol
* N=CC(=O)C(F)(Cl)C(O)=S, activation energy 65 ± 1 kcal/mol   energy change 8 ± 1 kcal/mol
* O=C1SNC=C(O)C1(F)Cl, activation energy 73 ± 1 kcal/mol   energy change 6 ± 1 kcal/mol  ([1,3] hydrogen shift)
* O=C=CNS/C(O)=C(/F)Cl, activation energy 81 ± 1 kcal/mol   energy change 41 ± 1 kcal/mol
* O=C(Cl)C1(F)CNSC1=O, activation energy 90 ± 1 kcal/mol   energy change -10 ± 1 kcal/mol
**COC(=O)/C(C=O)=C/CS**
* COC(=O)/C(=C/O)C1CS1, activation energy 19 ± 1 kcal/mol   energy change -1 ± 1 kcal/mol
* COC(=O)C(/C=C\S)=C/O, activation energy 31 ± 1 kcal/mol   energy change 1 ± 1 kcal/mol  ([1,5] hydrogen shift)
* CO/C(O)=C(\C=O)C1CS1, activation energy 39 ± 1 kcal/mol   energy change 13 ± 1 kcal/mol
* COC(=O)C1=CCSC1O, activation energy 42 ± 1 kcal/mol   energy change -10 ± 1 kcal/mol
* C=C/C(=C\OS)C(=O)OC, activation energy 57 ± 2 kcal/mol   energy change 28 ± 1 kcal/mol  ([1,5] shift of a group)
* COC(=O)C(C=O)/C=C\S, activation energy 61 ± 1 kcal/mol   energy change 4 ± 1 kcal/mol
* C=CC(=C=O)C(=O)OC.S, activation energy 62 ± 1 kcal/mol   energy change 16 ± 1 kcal/mol  (loss of hydrogen sulfide)
* COC(=O)C1=CCSOC1, activation energy 78 ± 2 kcal/mol   energy change 8 ± 1 kcal/mol